Computed barriers for different R in [R]CN=C=O with hydrogen chloride (addition) (gas phase, electronic energies; relative to separate molecules; lowest routes found)

R = amino: Cl.NCN=C=O → NC/N=C(/O)Cl

barrier, kJ/mol
Cl.O=C=NCS → O/C(Cl)=N/CS: 116 ± 2
Cl.N#CCCN=C=O → N#CCC/N=C(/O)Cl: 119 ± 2
CN=C=O.Cl → C/N=C(/O)Cl: 112 ± 2
Cl.O=C=NCC(F)(F)F → O/C(Cl)=N/CC(F)(F)F: 129 ± 3
Cl.O=C=NCCC(=O)O → O=C(O)CC/N=C(/O)Cl: 117 ± 3
CC(C)(C)CN=C=O.Cl → CC(C)(C)C/N=C(/O)Cl: 109 ± 3
CCN=C=O.Cl → CC/N=C(/O)Cl: 112 ± 2
CN(C)CN=C=O.Cl → CN(C)C/N=C(/O)Cl: 128 ± 2
Cl.O=C=NC[SiH3] → O/C(Cl)=N/C[SiH3]: 111 ± 2
Cl.O=C=NCC1CO1 → O/C(Cl)=N/CC1CO1: 119 ± 2
CP(C)CN=C=O.Cl → CP(C)C/N=C(/O)Cl: 115 ± 2
C=CCCN=C=O.Cl → C=CCC/N=C(/O)Cl: 115 ± 2
C[Si](C)(C)CN=C=O.Cl → C[Si](C)(C)C/N=C(/O)Cl: 97 ± 3
CC(=O)OCN=C=O.Cl → CC(=O)OC/N=C(/O)Cl: 127 ± 3
Cl.O=C=NCOC(F)(F)F → O/C(Cl)=N/COC(F)(F)F: 137 ± 3
Cl.O=C=NCF → O/C(Cl)=N/CF: 131 ± 2
Cl.O=C=NCBr → O/C(Cl)=N/CBr: 130 ± 2
Cl.O=C=NCCc1ccccc1 → O/C(Cl)=N/CCc1ccccc1: 113 ± 4
Cl.O=C=NCC1CCC1 → O/C(Cl)=N/CC1CCC1: 108 ± 3
Cl.NCN=C=O → NC/N=C(/O)Cl: 105 ± 2
Cl.O=C=NCC=O → O=CC/N=C(/O)Cl: 129 ± 2
Cl.O=C=NCCF → O/C(Cl)=N/CCF: 122 ± 2